Calculated reactions, lowest barriers found (electronic energies, gas phase; reactants and products apart; closed-shell steps only; from a machine-learned potential)

Reactions of COOCc1ccc([N+](=O)[O-])cc1.S

| product | barrier (kJ/mol) | reaction energy (kJ/mol) |
|---|---|---|
| COOCc1ccc([N+]([O-])(O)S)cc1 | 175 ± 9 | +111 ± 4 |
| COOC[C@H]1C=CC([N+](=O)[O-])=C[C@@H]1S | 260 ± 4 | +58 ± 4 |
| COOCC1=CC=C([N+](=O)[O-])CC1S | 262 ± 9 | +41 ± 4 |
| COOCC1=C[C@H](S)[C@@H]([N+](=O)[O-])C=C1 | 263 ± 4 | +54 ± 4 |

Reactions of COOCC(=O)OC.S

| product | barrier (kJ/mol) | reaction energy (kJ/mol) |
|---|---|---|
| COOCC(O)(S)OC | 158 ± 3 | +15 ± 3 |
| C=O.COC(=O)CO.S | 161 ± 3 | -206 ± 3 |

Reactions of BO.COOCC1CO1

| product | barrier (kJ/mol) | reaction energy (kJ/mol) |
|---|---|---|
| COOCC(C)OBO | 161 ± 3 | -337 ± 3 |
| BOC(CO)COOC | 219 ± 3 | -115 ± 3 |

Reactions of BO.COOC[SiH3]

| product | barrier (kJ/mol) | reaction energy (kJ/mol) |
|---|---|---|
| BO[SiH2]COOC.[H][H] | 170 ± 2 | -72 ± 2 |

Reactions of COOCC(C)=O.NO

| product | barrier (kJ/mol) | reaction energy (kJ/mol) |
|---|---|---|
| COOCC(C)(O)NO | 137 ± 3 | -48 ± 3 |
| C.COOCC(=O)[NH2+][O-] | 233 ± 3 | +100 ± 3 |

Reactions of COOCC(=O)O.NO

| product | barrier (kJ/mol) | reaction energy (kJ/mol) |
|---|---|---|
| COOCC(=O)[NH2+][O-].O | 123 ± 3 | +138 ± 3 |

Reactions of COOC.c1c[nH]cn1

| product | barrier (kJ/mol) | reaction energy (kJ/mol) |
|---|---|---|
| C=O.COC1C=NCN1 | 149 ± 9 | -144 ± 3 |
| COOCC1C=NCN1 | 283 ± 3 | +15 ± 3 |

Reactions of COOCS(C)(=O)=O.CS

| product | barrier (kJ/mol) | reaction energy (kJ/mol) |
|---|---|---|
| COOCS(C)(=O)(O)SC | 182 ± 3 | +169 ± 3 |

Reactions of C=C(C)COOC.CN=[N+]=[N-]

| product | barrier (kJ/mol) | reaction energy (kJ/mol) |
|---|---|---|
| COOCC1(C)CN(C)N=N1 | 78 ± 3 | -124 ± 3 |

Reactions of CN=[N+]=[N-].COOCC1CC1

| product | barrier (kJ/mol) | reaction energy (kJ/mol) |
|---|---|---|
| C=O.CN/N=N\OCC1CC1 | 169 ± 3 | -132 ± 3 |

Reactions of CN=[N+]=[N-].COOC

| product | barrier (kJ/mol) | reaction energy (kJ/mol) |
|---|---|---|
| C=O.CN/N=N\OC | 172 ± 2 | -132 ± 2 |

Reactions of CN=[N+]=[N-].COOCc1ccc(C#N)cc1

| product | barrier (kJ/mol) | reaction energy (kJ/mol) |
|---|---|---|
| CON(C)N=N.N#Cc1ccc(C=O)cc1 | 184 ± 5 | -100 ± 5 |
| CO/N=N\N(C)OCc1ccc(C#N)cc1 | 237 ± 10 | -29 ± 5 |